Calculated reactions, lowest barriers found (gas phase, no zero-point energy; products apart; ±0.6 kcal/mol)

product, barrier, reaction energy (kcal/mol)

From C[C@@H](Br)C[C@@H](N)C#CCl
Br.C/C=C/C(N)C#CCl	54.4	22.7  (loss of hydrogen bromide)
C=C(C)Br.NC=C=CCl	58.3	17.9
CC(Br)/C=C\C#CCl.N	66.8	12.8  (loss of ammonia)
C#CCl.CC(Br)CC=N	73.2	22.5
CC(C)Br.N=CC#CCl	109.0	19.7